Easiest reactions found, calculated (gas phase, no zero-point energy)

# C=C=C1CC(=O)SB(O)C1C

| product | reaction energy (kcal/mol) | barrier (kcal/mol) | kind |
|---|---|---|---|
| C=C/C(=C\C)CC(=O)SB=O | 5 ± 1 | 53 ± 1 |  |
| C=C=C1C=C(O)SB(O)C1C | 14 ± 1 | 70 ± 1 | [1,3] hydrogen shift |
| C=C1[C@H]2C(=O)SB(O)[C@@H](C)[C@@H]12 | 5 ± 1 | 74 ± 1 |  |

# CC1(C=O)CSN(N)CN1

| product | reaction energy (kcal/mol) | barrier (kcal/mol) | kind |
|---|---|---|---|
| CC(C=O)(CS)N/C=N\N | -4 ± 1 | 48 ± 2 |  |
| C/C(=C/O)CSN(N)C=N | 9 ± 1 | 58 ± 1 |  |